Calculated relative energies of isomers, kcal/mol (gas phase, no zero-point energy; best shapes found; ±0.6 kcal/mol)

| isomer | energy |
|---|---|
| CCC1(C)OB1CN | 0.0 |
| CC[B-](C)(C#[O+])CN | 2.0 |
| CCB(CN)C(C)=O | 10.1 |
| C=C(O)B(CC)CN | 11.5 |